Easiest reactions found, calculated (electronic energies, gas phase; reactants and products apart; closed-shell steps only; from a machine-learned potential)

**CC(N)(Cl)C#N.S=NCCS**
- CC(N)(Cl)C(=N)S/N=C/CS: barrier 18.5 ± 2.1 kcal/mol   ΔE -34.6 ± 2.1 kcal/mol
- CC(N)(Cl)/C=N/S/N=C/CS: barrier 24.2 ± 2.1 kcal/mol   ΔE -23.7 ± 2.1 kcal/mol

**CC(C)C(=O)OCCl**
- CC(C)=C(O)OCCl: barrier 77.8 ± 0.6 kcal/mol   ΔE 24.0 ± 0.6 kcal/mol

**C=C/C(CCC=C=O)=N\CC**
- CC/N=C1/CC[C@@H]2C(=O)C[C@H]12: barrier 29.4 ± 0.8 kcal/mol   ΔE -19.4 ± 0.8 kcal/mol
- C/C=N\C(=C/C)CCC=C=O: barrier 37.7 ± 0.8 kcal/mol   ΔE -1.3 ± 0.8 kcal/mol

**C=C/C(NCO)=C(\N)NN**
- C/C=C(/NCO)C(=N)NN: barrier 33.9 ± 0.7 kcal/mol   ΔE -9.3 ± 0.7 kcal/mol
- C=C/C(N)=C(\N)NN.C=O: barrier 40.6 ± 0.7 kcal/mol   ΔE 15.9 ± 0.7 kcal/mol
- C=CC(=N)C(N)NN.C=O: barrier 45.4 ± 0.8 kcal/mol   ΔE 19.5 ± 0.7 kcal/mol
- C=C/C(NCO)=C(\[NH3+])[N-]N: barrier 52.0 ± 0.7 kcal/mol   ΔE 39.5 ± 0.7 kcal/mol
- C/C=C(NCO)\C(N)=N\N: barrier 56.0 ± 0.8 kcal/mol   ΔE -16.8 ± 0.7 kcal/mol
- NN/C(N)=C1/CCOCN1: barrier 78.0 ± 0.7 kcal/mol   ΔE -7.1 ± 0.7 kcal/mol

**C/C=C1/C=NCC1**
- CCC1=CN=CC1: barrier 79.3 ± 0.5 kcal/mol   ΔE 0.2 ± 0.5 kcal/mol
- C[C@@H]1[C@H]2CC=N[C@@H]12: barrier 90.8 ± 2.1 kcal/mol   ΔE 10.1 ± 0.5 kcal/mol

**C/C(=C/S)[C@@H](C)[C@]1(Cl)CN1**
- C/C(=C/S)C(C)C1=NC1.Cl: barrier 41.7 ± 0.7 kcal/mol   ΔE 22.1 ± 0.7 kcal/mol
- C/N=C(\Cl)C(C)/C(C)=C\S: barrier 63.4 ± 0.7 kcal/mol   ΔE -17.0 ± 0.7 kcal/mol